Calculated reactions, lowest barriers found (gas phase, electronic energies; products apart; closed-shell steps only; from a machine-learned potential)

# C/N=C(/CCl)OC

| product | reaction energy (kcal/mol) | barrier (kcal/mol) |
|---|---|---|
| CN/C(=C/Cl)OC | 8.9 ± 0.5 | 58.0 ± 0.5 |
| C=NC(=C)OC.Cl | 18.8 ± 0.5 | 66.0 ± 0.5 |
| C.C=NC(=O)CCl | 1.4 ± 0.5 | 68.0 ± 0.5 |
| COC1(Cl)CN1C | 20.6 ± 0.5 | 70.4 ± 0.5 |
| C/N=C/CCl.C=O | 18.0 ± 0.5 | 84.7 ± 0.5 |


# C/N=C(\CC=O)OC

| product | reaction energy (kcal/mol) | barrier (kcal/mol) |
|---|---|---|
| C=N[C@]1(OC)C[C@@H]1O | 28.5 ± 0.6 | 52.1 ± 0.6 |
| C=NC(=C)OC.C=O | 37.0 ± 0.6 | 64.6 ± 0.6 |
| C/N=C(\C=C/O)OC | -0.2 ± 0.6 | 66.5 ± 0.6 |
| C=NC1(OC)CCO1 | 20.4 ± 0.6 | 66.6 ± 0.6 |
| CN/C(=C/C=O)OC | 3.3 ± 0.6 | 79.4 ± 0.6 |


# CO/C(CCCl)=N/CCC(=O)O

| product | reaction energy (kcal/mol) | barrier (kcal/mol) |
|---|---|---|
| C=NC(CCCl)(OC)OC(=C)O | 42.7 ± 0.8 | 57.8 ± 0.8 |
| C=C/C(=N\CCC(=O)O)OC.Cl | 18.6 ± 0.8 | 63.6 ± 0.8 |
| CO/C(CCCl)=N/CC=C=O.O | 39.9 ± 0.8 | 80.8 ± 0.8 |
| COC(CCCl)N1CCC(=O)O1 | 40.8 ± 0.8 | 100.3 ± 0.9 |
| CO/C(CCCl)=N/CCO.[C-]#[O+] | 25.8 ± 0.8 | 111.8 ± 0.8 |


# CO/C(CSC)=N\Cc1ccccc1

| product | reaction energy (kcal/mol) | barrier (kcal/mol) |
|---|---|---|
| C.CSCC(=O)/N=C/c1ccccc1 | -8.2 ± 1.0 | 65.5 ± 1.0 |


# CO/C(CCN)=N\CCCO

| product | reaction energy (kcal/mol) | barrier (kcal/mol) |
|---|---|---|
| C=C(NCCCO)OC.C=N | 28.2 ± 0.8 | 44.1 ± 0.8 |
| COC1(NCCCO)CCN1 | 12.9 ± 0.8 | 56.6 ± 0.8 |
| C.NCCC(=O)/N=C/CCO | -6.0 ± 0.8 | 68.4 ± 0.8 |
| C=O.NCC/C=N/CCCO | 19.6 ± 0.8 | 78.8 ± 0.8 |
| C=N.CO/C(C)=N\CCCO | 20.8 ± 0.8 | 102.5 ± 0.8 |


# CO/C(C)=N\CN

| product | reaction energy (kcal/mol) | barrier (kcal/mol) |
|---|---|---|
| C.CC(=O)/N=C/N | -17.7 ± 0.5 | 65.6 ± 0.5 |